Isomers by computed energy, kJ/mol (electronic energies, gas phase; best shapes found; machine-learned potential, ±2 kJ/mol)

CC(=O)CCC(N)=S  0
C=CC(N)SC(C)=O  78
C=C1O[C@@H](C)[C@@H](N)S1  91
CC(=S)OC/C=C\N  105
CC(=S)OC/C=C/N  112